Calculated reactions (gas phase, no zero-point energy; closed-shell steps only)

reaction, barrier (kcal/mol)
C=CCC[C@H](C=C)[C@@H]1CO1>>C[C@H]1CC=C([C@@H]2CO2)CC1  49.8 ± 0.4
C=CCC[C@H](C=C)[C@@H]1CO1>>C=CCCC(C=C)C(C)=O  61.3 ± 2.0
C=CCC[C@H](C=C)[C@@H]1CO1>>C=CCC/C(C=C)=C\CO  61.3 ± 0.4
C=CCC[C@H](C=C)[C@@H]1CO1>>C=CCCC(C=C)CC=O  62.4 ± 2.0
CSCCC(Br)CC(C)=O>>Br.CSCC/C=C\C(C)=O  50.7 ± 0.7
CSCCC(Br)CC(C)=O>>Br.CSC/C=C\CC(C)=O  52.1 ± 0.7
CSCCC(Br)CC(C)=O>>Br.CSCC/C=C/C(C)=O  52.5 ± 0.7
CSCCC(Br)CC(C)=O>>C=CC(Br)CC(C)=O.CS  76.5 ± 0.7
CSCCC(Br)CC(C)=O>>CS[C@H]1C[C@@H](Br)C[C@]1(C)O  79.0 ± 0.7
N=C[C@]1(N=S)C[C@@H](CCl)CO1>>C#N.S/N=C1\CC(CCl)CO1  20.9 ± 2.1
N=C[C@]1(N=S)C[C@@H](CCl)CO1>>N=C/C(CC(C=O)CCl)=N/S  32.7 ± 2.2
N=C[C@]1(N=S)C[C@@H](CCl)CO1>>C=C1COC(C=N)(N=S)C1.Cl  66.8 ± 2.1
N[C@H]1CO[C@H](N[N+](=O)[O-])C1>>N[C@H]1CO[C@H](/N=[N+](\[O-])O)C1  41.2 ± 0.7
N[C@H]1CO[C@H](N[N+](=O)[O-])C1>>N=C1CC(N)CO1.O=NO  56.0 ± 0.7
C=CC(C)(C)C(C)(C)C>>C=C(C)C.C=CC(C)C  97.1 ± 0.4
C=CC(C)(C)C(C)(C)C>>CC1(C)CCCC1(C)C  103.9 ± 0.4
C=CC(C)(C)C(C)(C)C>>C#C.CC(C)C(C)(C)C  109.0 ± 2.0
C=CC(C)(C)C(C)(C)C>>C=C.C=C(C)C(C)(C)C  110.9 ± 0.4
CC(=O)C(C)C(C)(N)N>>C/C=C(\C)O.CC(=N)N  34.7 ± 0.6
CC(=O)C(C)C(C)(N)N>>C[C@@H]1[C@](C)(N)N[C@]1(C)O  50.6 ± 0.6
CC(=O)C(C)C(C)(N)N>>CC(=N)C(C)C(C)=O.N  53.3 ± 0.6
CC(=O)C(C)C(C)(N)N>>C/C(O)=C(/C)C(C)(N)N  75.1 ± 0.6
CC(=O)C(C)C(C)(N)N>>C=C=O.CCC(C)(N)N  86.5 ± 0.6